Easiest reactions found, calculated (electronic energies, gas phase; relative to separate molecules; products apart, ions in contact; closed-shell steps only)

Start: C=C(CCC)C(S)CC

| product | barrier (kcal/mol) | reaction energy (kcal/mol) | kind |
|---|---|---|---|
| CCC[C@@]1(C)S[C@@H]1CC | 49 ± 1 | -7 ± 1 |  |
| C=CCCC.CCC=S | 79 ± 1 | 24 ± 1 |  |
| CCC[C@@]1(C)[C@@H](C)[C@@H]1S | 82 ± 2 | 5 ± 1 |  |
| CCC[C@@H]1C[C@H](C)[C@@H]1S | 82 ± 1 | 3 ± 1 |  |


Start: C=C/C(O)=C/C(C)(C)C

| product | barrier (kcal/mol) | reaction energy (kcal/mol) | kind |
|---|---|---|---|
| CC(C)(C)C1CC=C1O | 43 ± 1 | 6 ± 1 | ring closure (ring of 4) |
| C[C@@H]1C(=O)[C@@H]1C(C)(C)C | 54 ± 1 | 15 ± 1 |  |
| C=CC(=O)CC(C)(C)C | 61 ± 1 | -9 ± 1 | [1,3] hydrogen shift |
| C.C=CC(=O)C=C(C)C | 62 ± 1 | 8 ± 1 | loss of methane |
| C/C=C(/O)C1CC1(C)C | 74 ± 1 | 7 ± 1 |  |
| C=CC#CC(C)(C)C.O | 107 ± 1 | 26 ± 1 | loss of water |


Start: O=[N+]([O-])N(C#[S+])CCCO

| product | barrier (kcal/mol) | reaction energy (kcal/mol) | kind |
|---|---|---|---|
| O=NO.OCC/C=N/C#[S+] | 43 ± 1 | -16 ± 1 |  |
| C=CCO.[O-]/[N+](O)=N\C#[S+] | 47 ± 1 | 21 ± 1 |  |


Start: CB(C)C1(N)CN1

| product | barrier (kcal/mol) | reaction energy (kcal/mol) | kind |
|---|---|---|---|
| C[B-]1(C)C[NH+]=C1N | 8 ± 1 | -14 ± 1 | [1,2] shift of a group |
| CB(C)C(N)C=N | 43 ± 2 | -11 ± 1 |  |
| CB(C)/C(N)=C\N | 53 ± 1 | -17 ± 1 |  |


Start: N=C(O)C(=O)O.O=C=C1CC1O

| product | barrier (kcal/mol) | reaction energy (kcal/mol) | kind |
|---|---|---|---|
| O=C(O)C(=O)NC(=O)[C@@H]1C[C@@H]1O | 6 ± 1 | -55 ± 1 | addition |
| O=C(O)C(=O)N[C@@H]1C(=O)C[C@H]1O | 36 ± 1 | -54 ± 1 |  |


Start: C=C/C(=N\C)OCO

| product | barrier (kcal/mol) | reaction energy (kcal/mol) | kind |
|---|---|---|---|
| C=CC(=O)NC.C=O | 17 ± 1 | 2 ± 1 | loss of formaldehyde |
| C=N/C(=C\C)OCO | 43 ± 1 | 9 ± 1 | [1,5] hydrogen shift |
| C=C/C(O)=N\C.C=O | 53 ± 1 | 15 ± 1 | loss of formaldehyde |
| C=O.CN=C=CCO | 76 ± 1 | 37 ± 1 | loss of formaldehyde |


Start: C/C(=N/O)C(F)Cl

| product | barrier (kcal/mol) | reaction energy (kcal/mol) | kind |
|---|---|---|---|
| C/C(=C\F)N=O.Cl | 43 ± 1 | 29 ± 1 | loss of hydrogen chloride |
| C/C(=C\Cl)N=O.F | 46 ± 1 | 24 ± 1 | loss of hydrogen fluoride |
| C/C(=C/Cl)N=O.F | 56 ± 1 | 27 ± 1 | loss of hydrogen fluoride |
| C[C@@H](N=O)[C@@H](F)Cl | 80 ± 1 | 17 ± 1 | [1,3] hydrogen shift |
| CC#[N+][O-].FCCl | 81 ± 1 | 33 ± 1 |  |
| C[C@@H](N=O)[C@H](F)Cl | 82 ± 1 | 16 ± 1 | [1,3] hydrogen shift |
| C/C(N=O)=C(\F)Cl.[H][H] | 84 ± 1 | 51 ± 1 | loss of hydrogen |


Start: CCC(C)(C)C(C)(N)S

| product | barrier (kcal/mol) | reaction energy (kcal/mol) | kind |
|---|---|---|---|
| CCC(C)(C)C(C)([NH3+])[S-] | 30 ± 1 | 20 ± 1 | [1,3] hydrogen shift |
| C.CCC(C)(C)C(N)=S | 74 ± 1 | -2 ± 1 | loss of methane |